Isomers by computed energy, kcal/mol (gas phase, no zero-point energy; best shapes found; ±0.4 kcal/mol)

isomer,energy
C[C@H]1OC[C@@H](C)C(=O)O1,0.0
CC(=O)OCC(C)C=O,2.1
CC1=COC(C)(O)OC1,13.9
CC(=O)CC(C=O)CO,14.3
C=C(O)OCC(C)C=O,29.4

isomer,energy
CO/C(=N/O)C1(C)CC1,0.0
COCC/C(C)=C\N=O,11.7
COC(N=O)C1(C)CC1,21.1

isomer,energy
OCC1=NCCO1,0.0
C=C/N=C(\O)CO,7.6
O=C(CO)N1CC1,15.9
O/C=C(/O)N1CC1,35.8
OC1(N2CC2)CO1,42.5

isomer,energy
B[C@@H]1[C@H](C)[C@H]1N,0.0
BC/C=C/CN,1.2
BC[C@H]1C[C@@H]1N,6.7
BC[C@H]1[CH-][C@@H]1[NH3+],75.4